Isomers by computed energy, kJ/mol (gas phase, electronic energies; best shapes found)

CCC(C=O)OC < CC/C(=C/O)OC < CO/C=C\C(C)O < CO[C@H]1[C@H](C)[C@H]1O
0, 20 ± 1, 31 ± 1, 78 ± 1

---

C=C(C)CN(C)C=O < CC1=CC(O)N(C)C1 < C=C1CC(O)N(C)C1 < C=C(C)CO/C=N/C < C=C1COCN(C)C1 < C=C(C)CO/C=N\C
0, 28 ± 2, 42 ± 2, 76 ± 2, 83 ± 2, 91 ± 2

---

CC1=C(Br)CCCC1 < CC1=C(CBr)CCC1 < C=CCC(Br)C(=C)C < C=CCC(C)C(=C)Br
0, 10 ± 2, 95 ± 2, 103 ± 2

---

C[C@@H](C1=NCN1)[C@@H](F)CO < C[C@@H]1[C@@H](F)CON2CN[C@H]12 < C=[NH+][C@H]1[N-]OC[C@H](F)[C@H]1C
0, 147 ± 3, 300 ± 9

---

S=CNC1CC=CCCS1 < C=CCCCN(C=S)C=S < C=CCCCS/C=N/C=S
0, 42 ± 3, 92 ± 3

---

CO[C@]1(C)CCN[C@@H]1C < CO[C@H](C)[C@@H]1CCNC1 < COC[C@H]1NCC[C@H]1C < C/C=N/CCC(C)OC < C=CNCCC(C)OC
0, 14 ± 3, 17 ± 3, 38 ± 3, 61 ± 3

---

C/C(F)=C/Br < C=C(F)CBr < C=CC(F)Br < FC/C=C\Br < FC1(Br)CC1 < F[C@H]1C[C@H]1Br
0, 1 ± 1, 13 ± 1, 20 ± 1, 52 ± 1, 62 ± 1

---

N=CC(O)(S)C(=O)CCl < N=C[C@]1(O)S[C@]1(O)CCl < [NH2+]=CC(O)([S-])C(=O)CCl < O[C@]1(S)C=N[C@]1(O)CCl
0, 18 ± 3, 50 ± 3, 61 ± 3

---

CC(=C=N)C(C)(Cl)/N=C/N < CC(=C=N)/C(C)=N/C(N)Cl < CC(=C=N)C(C)(Cl)NC=N < C[C@@]1(C#N)N(CN)[C@]1(C)Cl
0, 12 ± 3, 16 ± 3, 17 ± 3

---

C=Cn1ccc(=O)cc1 < O=C1C=CN2C=CC1C2 < C=C[N+]1=CCC([O-])=C=C1
0, 83 ± 3, 326 ± 3